Calculated reactions (electronic energies, gas phase; relative to separate molecules; machine-learned potential)

# N#CCC(N)O.N=C=NCC=N

| product | barrier (kcal/mol) |
|---|---|
| N=C=N/C=C/NC(=N)CC(N)O | 40.6 ± 0.9 |
| N=C/C=N/C(=N)C(=N)CC(N)O | 42.7 ± 0.8 |
| N=C/C=N\C(=N)C(=N)CC(N)O | 43.2 ± 0.9 |
| N=C=NC/C=N/C(=N)CC(N)O | 56.9 ± 0.8 |

---

# C#CC(C)(C)C(C)NC=O

| product | barrier (kcal/mol) |
|---|---|
| C#CC(C)(C)C(C)/N=C/O | 49.9 ± 0.7 |
| C#CC(C)(C)C=C.NC=O | 85.0 ± 0.7 |
| C=C1C[C@@]1(C)[C@H](C)NC=O | 104.7 ± 0.7 |

---

# C#C/C=N\C.C=C1CCC1P

| product | barrier (kcal/mol) |
|---|---|
| C#C[C@@H](CC1=CC[C@H]1P)NC | 32.5 ± 0.9 |
| C#C[C@@H](N=C)[C@@]1(C)CC[C@@H]1P | 32.7 ± 0.8 |

---

# O=C(OCl)C1=NCC1

| product | barrier (kcal/mol) |
|---|---|
| C=NC(=C)C(=O)OCl | 34.5 ± 0.6 |
| C1#[N+]CC1.O=C=O.[Cl-] | 43.2 ± 2.1 |
| C=C.N#CC(=O)OCl | 53.8 ± 2.1 |
| O=C(O)C1=[N+]=CC1.[Cl-] | 88.9 ± 0.6 |